Calculated relative energies of isomers, kJ/mol (electronic energies, gas phase; best shapes found; ±3 kJ/mol)

CC[C@]12CNS[C@H](C1)SC2 < CCC1=CNSC(SC)C1 < CC/C(C=N)=C/C(S)SC
0, 65, 94

CC(=O)[C@H](Cl)[C@H](Br)[C@H](C)O < C/C(O)=C\[C@@H](Cl)[C@](C)(O)Br < C[C@H](O)[C@H]1O[C@](C)(Br)[C@@H]1Cl
0, 15, 63